[3+2] cycloaddition, calculated (gas phase, no zero-point energy; relative to separate molecules; machine-learned potential, ±0.7 kcal/mol)

(barrier, reaction energy; kcal/mol)
C=CC/C=C/C#N.O=[O+][O-] | N#C/C=C/CC1COOO1 | 4 | -56
N#C/C=C/CC#N.[N-]=[N+]=N | N#CC[C@H]1NN=N[C@@H]1C#N | 21 | -19
C#[N+][O-].N#C/C=C\CC#N | N#CC/C=C\c1ncno1 | 15 | -55
C=[N+](C)[O-].CC(=O)O/C=C\C#N | CC(=O)O/C=C\C1=NCN(C)O1 | 14 | -23
C=[N+](C)[O-].CO/C=C/C#N | CO[C@H]1ON(C)C[C@@H]1C#N | 9 | -32
C=[N+]=[N-].CN(C)/C=C\C#N | CN(C)[C@H]1CN=N[C@H]1C#N | 19 | -23